Easiest reactions found, calculated (electronic energies, gas phase; products apart)

**C[C@@H]1N=C2O[C@]1(C)C(=O)N2O**

| product | barrier (kcal/mol) | reaction energy (kcal/mol) |
|---|---|---|
| C[C@@H]1NC2=[N+]([O-])C(=O)[C@@]1(C)O2 | 15.8 ± 0.8 | -5.0 ± 2.1 |

**C=CC(Cl)C(=C)SCN**

| product | barrier (kcal/mol) | reaction energy (kcal/mol) |
|---|---|---|
| C=CC(Cl)C(C)=S.C=N | 35.8 ± 0.7 | +18.2 ± 0.6 |
| C=CC(Cl)C(=C)S.C=N | 42.9 ± 0.6 | +22.0 ± 0.6 |
| C=C1SCNCCC1Cl | 56.6 ± 0.6 | -10.7 ± 0.6 |
| C#C.C/C(=C/Cl)SCN | 71.0 ± 0.6 | +39.5 ± 0.6 |
| C=C(SCN)C1(Cl)CC1 | 73.5 ± 0.6 | +6.3 ± 0.6 |